Calculated reactions (gas phase, electronic energies; relative to separate molecules; ±0.6 kcal/mol)

reactant: C=C(C)C(C)/[N:1]=C/[NH2:2]
product: C=C(C)C(C)[NH:1]C=[NH:2]
bonds: broken N2–H3; formed N1–H3
barrier: 47.6 kcal/mol

reactant: CC(=[CH2:1])[CH:2](C)/[N:3]=[CH:4]/N
product: CC([CH3:1])=[CH:2]C.N[C:4]#[N:3]
bonds: broken C2–N3, C4–H5; formed C1–H5
barrier: 52.2 kcal/mol

reactant: CC(C(=[CH2:1])[CH3:2])/[N:3]=[CH:4]/N
product: C[C@@H]1C(=[CH2:2])[CH2:1][C@@H:4](N)[NH:3]1
bonds: broken C2–H5; formed C1–C4, N3–H5
barrier: 62.4 kcal/mol

reactant: C[C:2](=[CH2:1])[CH:3](C)/N=[CH:4]/N
product: C[C@@H:2]1[CH2:1][C@H:4](N)N=[C:3]1C
bonds: broken C3–H5; formed C1–C4, C2–H5
barrier: 71.1 kcal/mol

reactant: CC(=[CH2:1])[CH:2](C)/N=C/N
product: CC([CH3:1])=[C:2](C)/N=C/N
bonds: broken C2–H3; formed C1–H3
barrier: 79.3 kcal/mol

---

reactant: C1C2NS[N:3]=[C:2]12.OC#CP[OH:1]
product: OC#CP[O:1][C@@:2]12C[C@@H]1NS[NH:3]2
bonds: broken O1–H4; formed O1–C2, H4–N3
barrier: 30.4 kcal/mol

---

reactant: CC/[C:1](C)=C(/Br)[NH:2][NH:3][CH3:4]
product: CC[CH:1](C)C(Br)=[NH:2].[NH:3]=[CH2:4]
bonds: broken N2–N3, C4–H5; formed C1–H5
barrier: 37.1 kcal/mol